Lowest calculated barriers found (electronic energies, gas phase; products apart; closed-shell steps only; ±0.7 kcal/mol)

{
 "reactant": "C=CC(CO)SC(C)C",
 "reactions_kcal_mol": [
  {
   "product": "C/C=C/CO.CC(C)=S",
   "barrier": 42.2,
   "reaction_energy": 16.7
  },
  {
   "product": "C/C=C/SC(C)C.C=O",
   "barrier": 46.4,
   "reaction_energy": 17.4,
   "type": "loss of formaldehyde"
  },
  {
   "product": "C=CC.C=CC(S)CO",
   "barrier": 75.0,
   "reaction_energy": 24.0,
   "type": "loss of propene"
  },
  {
   "product": "CC(C)SC1CCOC1",
   "barrier": 77.5,
   "reaction_energy": -7.3
  },
  {
   "product": "C=CC(O)CSC(C)C",
   "barrier": 77.6,
   "reaction_energy": -1.1
  }
 ]
}

{
 "reactant": "C=C(Br)C1=C[SiH](O)CN1CC",
 "reactions_kcal_mol": [
  {
   "product": "C=C.C=C(Br)C1=NC[SiH](O)C1",
   "barrier": 59.9,
   "reaction_energy": 22.3,
   "type": "loss of ethylene"
  },
  {
   "product": "Br.C#CC1=C[SiH](O)CN1CC",
   "barrier": 63.2,
   "reaction_energy": 31.2,
   "type": "loss of hydrogen bromide"
  },
  {
   "product": "C=C(Br)C1=[N+](CC)C[Si-](O)C1",
   "barrier": 67.2,
   "reaction_energy": 36.4,
   "type": "[1,2] hydrogen shift"
  }
 ]
}